Isomers by computed energy, kcal/mol (gas phase, electronic energies; best shapes found; ±0.5 kcal/mol)

CC1SCC(=N)S1  0.0
CC1SC=C(N)S1  5.0
CSC(C)SC#N  8.5
CC(S)SCC#N  8.8
C=CSCC(N)=S  9.3
C=C(N)SC(C)=S  15.4
CC(S)SC=C=N  31.3
C[CH-][S+]1CC(=N)S1  41.8

N#CC(=O)C(=N)C=O  0.0
N#CC(=O)C(=O)C=N  0.8
N#CC(=O)[C@@]12N[C@@H]1O2  63.0